Isomers by computed energy, kcal/mol (electronic energies, gas phase; best shapes found)

CC(C)(Cl)[Si](O)(S)Br  0.0
C[C@](S)(Br)[Si@](C)(O)Cl  13.9 ± 0.6
C[C@@](S)(Cl)[Si@](C)(O)Br  17.7 ± 0.6
C[C@@](Cl)(Br)[Si@@](C)(O)S  28.5 ± 0.6
C[Si@](O)(S)[C@H](Cl)CBr  29.1 ± 0.6
C[C@@](Cl)(Br)[Si@@](C)([OH2+])[S-]  59.3 ± 0.6
C[C@@](Cl)(Br)[Si@@](C)([O-])[SH2+]  75.7 ± 0.6

---

C[C@@H]1OC=C[C@@]1(C)CCl  0.0
C[C@@H]1OC[C@H]2[C@H](Cl)[C@@]12C  9.8 ± 0.6
C=C[C@]1(C)[C@@H](Cl)[C@@H]1CO  24.4 ± 0.6

---

NC(S)(CS)C(=S)Cl  0.0
N[C@@]1(S)CS[C@@]1(S)Cl  3.4 ± 0.6
N[C@@]1(CS)S[C@@]1(S)Cl  5.7 ± 0.6
[NH3+]C([S-])(CS)C(=S)Cl  12.9 ± 0.6

---

F[BH2-][NH+]=C=C(F)F  0.0
FC(F)(F)C1=[NH+][BH2-]1  3.3 ± 0.5
[BH3-][N+]#CC(F)(F)F  6.3 ± 0.5
[BH3-][N+]1=C(F)C1(F)F  46.4 ± 0.5

---

CCC(C)N(C)P=S  0.0
CC1CCP(S)N1C  2.4 ± 0.6
CC1CCSPN1C  11.2 ± 0.6
CC(CC[S-])[N+](C)=P  67.5 ± 2.1

---

CC(C)(Cl)C1=CC=NC1  0.0
CC(C)(Cl)C1=CCN=C1  0.1 ± 0.6
CC(C)=C1C=NCC1Cl  2.3 ± 0.6
CC(C)(Cl)C1C=CN=C1  3.6 ± 0.6
CC(C)(Cl)[C@@]12C=N[C@@H]1C2  47.3 ± 0.6
CC(C)(Cl)C1=CN2CC12  53.8 ± 0.6

---

CO[C@@H]1S[C@@H](C)C1=O  0.0
C=CC(=O)C(S)OC  6.3 ± 0.6
C=C/C(O)=C(/S)OC  10.8 ± 0.6
C=C[C@@]1(O)S[C@H]1OC  13.6 ± 0.6
C=C=C(O)C(S)OC  32.3 ± 0.6

---

O=NC1=C(CCl)CNC1=O  0.0
O=NC1=C(CCl)NCC1=O  2.4 ± 2.1
N=C/C(CCl)=C(\C=O)N=O  29.8 ± 2.1
O=C=C(N=O)C1(CCl)CN1  37.3 ± 2.1
O=NC1=C(O)N2CC12CCl  58.0 ± 2.1

---

C[C@@]12N[C@@H]1[C@@H]2[SiH2]Cl  0.0
C=C1[SiH2][C@@H](Cl)[C@H]1N  0.3 ± 0.5
CC1(/C=C/Cl)N[SiH2]1  2.8 ± 0.5
C[C@@]12N[C@@H]1[C@H](Cl)[SiH2]2  7.5 ± 0.5
C[C@@]12[NH2+][C@@H]1[C@H](Cl)[SiH-]2  42.0 ± 0.5

---

[O-]/C=C\Oc1ccccc1  0.0
O=CCOc1[c-]cccc1  31.4 ± 0.4
O/C=[C-]\Oc1ccccc1  31.6 ± 0.4
O=CCOc1cc[c-]cc1  41.9 ± 0.4